Loss of hydrogen sulfide: 6 computed examples (gas phase, electronic energies; products apart; closed-shell steps only; from a machine-learned potential, ±0.02 eV)

barrier, reaction energy in eV
CNC1=NC(NCS)C1 | C=NC1CC(NC)=N1.S | 1.70 | 0.74
CCC/N=C(\O)S | CCCN=C=O.S | 2.01 | -0.11
C/C=C(\CS)C1CC1 | C=CC(=C)C1CC1.S | 2.38 | 0.81
CNC(C)(S)N=C(C)C | C=C(N=C(C)C)NC.S | 2.85 | 0.50
C[C@@H]1[C@H](S)CP1Cl | CC1C=CP1Cl.S | 3.13 | 0.96
CC(=N)OCC(=O)S | CC(=N)OC=C=O.S | 3.25 | 1.80